Calculated relative energies of isomers, kJ/mol (gas phase, no zero-point energy; best shapes found; machine-learned potential, ±2 kJ/mol)

C=C/N=C(/C)SCC < CCSC1CN=C1C < CCS[C@@]1(C)[C@@H]2CN21 < CCSC1(C)[C-]2C[NH+]21
0, 23, 141, 303

CCCC(Cl)C(=O)C=N < CCCC(Cl)C1=CNO1 < CCC[C@@H](Cl)[C@@H]1[C]NO1
0, 245, 359